Substituent effects on [R]C=CC=C with ammonia (addition), computed (gas phase, no zero-point energy; relative to separate molecules; closed-shell steps only; lowest routes found; from a machine-learned potential, ±0.6 kcal/mol)

R = isopropyl: C=C/C=C/C(C)C.N → C=CCC(N)C(C)C

| R | barrier (kcal/mol) | reaction energy (kcal/mol) |
|---|---|---|
| isopropyl | 52 | -11 |
| H | 53 | -11 |
| 2-oxopropyl | 53 | -13 |
| 2-hydroxyethyl | 54 | -12 |
| 4-fluorophenyl | 56 | -8 |
| propargyl | 57 | -12 |